Calculated reaction path (gas phase, electronic energies; machine-learned potential, ±0.5 kcal/mol)

CC(F)(C=O)CN → C/C(F)=C\O.C=N

Start (Å)
C -1.2 -0.5 0.8
C -0.5 0.1 -0.4
F -1.5 0.9 -1.1
C -0.1 -1.0 -1.3
O 0.6 -1.9 -1.0
C 0.6 1.1 -0.1
N 1.7 0.5 0.7
H -0.5 -1.1 1.3
H -1.5 0.3 1.5
H -2.1 -1.0 0.6
H -0.3 -0.8 -2.4
H 0.2 1.9 0.4
H 1.0 1.5 -1.0
H 2.1 -0.3 0.2
H 1.4 0.3 1.6

Saddle point (Å), 45.9 kcal/mol above the start
C -1.4 -0.4 0.9
C -0.9 -0.1 -0.5
F -1.8 0.7 -1.2
C 0.0 -0.8 -1.3
O 0.9 -1.5 -0.7
C 1.0 1.2 -0.0
N 1.8 0.4 0.5
H -0.6 -1.1 1.3
H -1.5 0.5 1.4
H -2.3 -1.0 0.8
H 0.1 -0.5 -2.3
H 0.3 1.8 0.6
H 1.1 1.5 -1.0
H 1.7 -0.7 -0.1
H 1.6 0.2 1.5

Product (Å), 26.5 kcal/mol from the start
C -1.6 -0.7 0.4
C -1.2 -0.5 -1.0
F -2.2 -0.0 -1.8
C -0.0 -0.7 -1.6
O 1.1 -1.2 -1.0
C 1.5 1.6 0.7
N 1.5 0.5 1.3
H -0.8 -1.2 1.0
H -1.8 0.3 0.9
H -2.5 -1.3 0.5
H 0.1 -0.6 -2.7
H 1.7 2.5 1.3
H 1.2 1.7 -0.3
H 1.2 -0.8 -0.1
H 1.8 0.5 2.2

Changing bonds at start, saddle and product (Å; atoms numbered as listed): C2–C6 1.54, 2.35, 3.82; N7–H14 1.01, 1.23, 1.88; O5–H14 2.52, 1.25, 0.97